Lowest calculated barriers found (gas phase, no zero-point energy; products apart)

Start: O=NC(O)=C=S

| product | reaction energy (kcal/mol) | barrier (kcal/mol) | kind |
|---|---|---|---|
| [O-]/C(C#[S+])=N\O | +5.3 ± 0.4 | 9.8 ± 0.4 | [1,4] hydrogen shift |
| S=CC1=NOO1 | +42.5 ± 0.4 | 78.9 ± 2.0 |  |

Start: CC[C@@H](N)O[C@H](O)CO

| product | reaction energy (kcal/mol) | barrier (kcal/mol) | kind |
|---|---|---|---|
| CCC=O.N.O=CCO | +24.4 ± 0.6 | 27.4 ± 0.6 |  |
| CCC(N)O.O=CCO | +14.7 ± 0.6 | 46.2 ± 0.6 |  |
| CCC=N.OCC(O)O | +15.2 ± 0.6 | 52.0 ± 0.6 |  |